Calculated start, saddle point and product (gas phase, electronic energies; machine-learned potential, ±0.02 eV)

CC1=C(Br)C(F)CC1 → CC1=C(Br)C=CC1.F (loss of hydrogen fluoride)

Start (Å)
C -1.533 1.557 -0.189
C -0.541 0.458 -0.052
C -0.753 -0.797 0.347
Br -2.401 -1.533 0.861
C 0.474 -1.647 0.367
F 0.724 -2.112 1.658
C 1.584 -0.694 -0.088
C 0.909 0.655 -0.402
H -1.500 1.974 -1.196
H -2.543 1.212 0.018
H -1.294 2.367 0.502
H 0.376 -2.539 -0.252
H 2.112 -1.090 -0.952
H 2.300 -0.607 0.726
H 1.336 1.485 0.162
H 1.002 0.914 -1.458

Saddle point (Å), 2.42 eV above the start
C -1.512 1.588 -0.108
C -0.556 0.455 -0.165
C -0.783 -0.837 0.167
Br -2.393 -1.570 0.766
C 0.421 -1.608 0.046
F 1.146 -1.581 1.955
C 1.492 -0.745 -0.302
C 0.881 0.620 -0.560
H -1.527 2.125 -1.055
H -2.517 1.248 0.128
H -1.196 2.296 0.661
H 0.455 -2.684 0.086
H 2.324 -1.114 -0.885
H 1.724 -0.914 0.923
H 1.346 1.424 0.014
H 0.951 0.899 -1.614

Product (Å), 0.26 eV from the start
C -1.518 1.557 -0.100
C -0.598 0.396 -0.223
C -0.842 -0.908 0.004
Br -2.470 -1.664 0.541
C 0.358 -1.717 -0.218
F 1.777 -0.511 2.413
C 1.358 -0.895 -0.591
C 0.845 0.515 -0.633
H -1.599 2.091 -1.047
H -2.512 1.232 0.198
H -1.149 2.264 0.644
H 0.395 -2.790 -0.111
H 2.365 -1.183 -0.847
H 1.507 -0.900 1.618
H 1.399 1.173 0.044
H 0.935 0.943 -1.636

Changing bonds at start, saddle and product (Å; atoms numbered as listed): C5–F6 1.39, 2.04, 3.22; C7–H14 1.09, 1.26, 2.21; F6–H14 2.37, 1.36, 0.93